Addition, calculated reaction energy and barrier (gas phase, electronic energies; relative to separate molecules; closed-shell steps only; ±0.8 kcal/mol)

reaction energy, barrier in kcal/mol
N/C(F)=C/F.NC1C=C1Br → N=C(F)[C@@H](F)[C@H]1[C@H](N)[C@@H]1Br: -63, 14
C/C(N)=C(\C)Cl.CC(=O)C=N → C=C(Cl)[C@@](C)(N)[C@@H](N)C(C)=O: -13, 25
C=C=CCCP.CN(C)C(N)=O → C=C=CCCPOC(N)N(C)C: 2, 59
NC/C(S)=C/F.OC1CCO1 → NC[C@@](S)(CF)O[C@@H]1CCO1: -15, 46
N#CC(=O)N1NO1.O/C=C/NS → N#CC(O)(N(S)/C=C/O)N1NO1: -15, 27
C=C=NC(C)O.ClC1C=CCO1 → C[C@@H](O)/N=C\C[C@@H]1C=C(Cl)OC1: -24, 54
C=NCOCS.NC(N)=C=CO → N=C(N)/C(=C/O)CNCOCS: -47, 6
C=C(CC)NS.OC1NC=C1Cl → C=C(CC)N(S)[C@@]1(Cl)[CH-][NH2+][C@H]1O: 27, 42
C=CC(F)Br.NC1=NCSC1 → C[C@@H]([C@H](F)Br)[C@@]1(N)CSC=N1: -24, 36
C=C(C=O)CP.N=C=CC(=O)Cl → C=C(CP)[C@@H](O)[C@H](C#N)C(=O)Cl: -26, 8
C=CC(F)(F)F.CNC(=O)P → CN(CCC(F)(F)F)C(=O)P: -22, 54
C=C1CC1CC.CC1(CO)OP1 → CC[C@@H]1C[C@@]1(C)P1O[C@@]1(C)CO: -41, 20
C/N=C(/Cl)C#N.C=C(N)BCN → C=N[C@@](Cl)(C#N)C[C@@H](N)BCN: -10, 20
CN1CPC1.CNC#CF → C/N=C\[C-](F)[N+]1(C)CPC1: -12, 68
CCSC1=CNO1.OC(O)(O)CS → CCSC1(SCC(O)(O)O)CNO1: -24, 34